Calculated reaction path (electronic energies, gas phase; ±0.7 kcal/mol)

CC1=C(C(Br)=C=O)C(P)C1 → C=C(C)/C(=C/P)C(Br)=C=O (ring opening)

Reactant (Å):
C 1.2 -2.1 0.6
C 0.4 -0.9 0.0
C -0.4 0.0 0.5
C -0.9 0.5 1.7
Br -0.4 -0.3 3.4
C -1.8 1.5 1.8
O -2.6 2.4 1.9
C -0.6 0.6 -0.9
P -0.1 2.4 -1.1
C 0.3 -0.5 -1.4
H 2.2 -2.0 0.4
H 1.0 -2.1 1.7
H 0.8 -3.0 0.2
H -1.7 0.5 -1.3
H -0.0 2.4 -2.5
H 1.3 2.2 -0.9
H -0.2 -1.2 -2.1
H 1.2 -0.2 -1.9

Transition state (Å), 32.8 kcal/mol above it:
C 0.3 -2.4 0.6
C 0.3 -1.1 -0.1
C -0.3 0.1 0.3
C -0.4 0.7 1.6
Br 0.8 0.3 3.1
C -1.4 1.5 1.9
O -2.3 2.3 2.2
C -0.5 0.9 -0.9
P -0.3 2.7 -1.0
C 0.7 -0.8 -1.4
H 1.3 -2.5 1.1
H -0.5 -2.4 1.4
H 0.2 -3.2 -0.1
H -1.2 0.4 -1.6
H -0.3 2.7 -2.5
H 1.1 2.7 -0.9
H 0.7 -1.6 -2.2
H 1.5 -0.1 -1.6

Product (Å), at -3.6 kcal/mol:
C -0.4 -2.2 0.6
C 0.2 -1.2 -0.4
C -0.0 0.3 -0.1
C 0.2 0.7 1.3
Br 1.8 0.2 2.2
C -0.7 1.4 2.0
O -1.4 2.0 2.7
C -0.5 1.1 -1.0
P -0.8 2.9 -0.8
C 0.9 -1.5 -1.5
H 0.1 -2.1 1.6
H -1.5 -2.1 0.6
H -0.2 -3.2 0.2
H -0.7 0.7 -2.0
H -0.1 3.3 -1.9
H 0.3 3.2 0.1
H 1.1 -2.5 -1.7
H 1.4 -0.8 -2.1

Bond lengths, start to saddle to product (Å; atoms in order): C8–C10 1.56, 2.14, 3.01